Computed reactions and their energies (electronic energies, gas phase; products apart; machine-learned potential, ±0.7 kcal/mol)

From CC1CC(N)=C(C=N)C1=O

| product | reaction energy (kcal/mol) |
|---|---|
| CC1CC(=N)/C(=C\N)C1=O | 2 |
| CC1C=C(N)/C(=C\N)C1=O | 13 |
| C[C@H]1C=C(N)[C@H](C=N)C1=O | 21 |
| CC(C)C(=O)C(=C=N)C=N | 41 |
| C#N.CC1CC(N)=CC1=O | 22 |